Easiest reactions found, calculated (gas phase, no zero-point energy; relative to separate molecules; products apart, ions in contact; closed-shell steps only; machine-learned potential)

Reactions of FCC1(Br)NCNO1
  Br.FCC1=NCNO1   barrier 56 ± 3 kJ/mol   reaction energy 41 ± 3 kJ/mol  (loss of hydrogen bromide)
  FC1(CBr)NCNO1   barrier 143 ± 2 kJ/mol   reaction energy -36 ± 2 kJ/mol
  [O-][NH2+]C/N=C(/Br)CF   barrier 282 ± 2 kJ/mol   reaction energy 141 ± 2 kJ/mol
  ONCN/C(Br)=C\F   barrier 312 ± 2 kJ/mol   reaction energy 74 ± 2 kJ/mol
  ONC/N=C(\Br)CF   barrier 316 ± 2 kJ/mol   reaction energy 41 ± 2 kJ/mol

Reactions of CC/C=C(\F)Cl.S=C=C=C=CS
  CCCC(F)(Cl)C(=C=C=S)C=S   barrier 115 ± 4 kJ/mol   reaction energy -143 ± 4 kJ/mol  (addition)
  CC[C@H]1C(=S)C#C[C@@H](S)[C@]1(F)Cl   barrier 143 ± 4 kJ/mol   reaction energy -47 ± 4 kJ/mol  ([4+2] cycloaddition)
  CC[C@H]1[C@@H](S)C#CC(=S)[C@]1(F)Cl   barrier 157 ± 9 kJ/mol   reaction energy -42 ± 4 kJ/mol  ([4+2] cycloaddition)

Reactions of C=C(C)C(CC)PCl
  CC[C@H]1[C@@H](C)CP1Cl   barrier 194 ± 2 kJ/mol   reaction energy -31 ± 2 kJ/mol
  CCC1P(Cl)C1(C)C   barrier 228 ± 9 kJ/mol   reaction energy -25 ± 2 kJ/mol
  C=C(C)C(=P)CC.Cl   barrier 262 ± 2 kJ/mol   reaction energy 134 ± 2 kJ/mol  (loss of hydrogen chloride)
  C[C@H]1CCC[C@H]1PCl   barrier 440 ± 2 kJ/mol   reaction energy -52 ± 2 kJ/mol

Reactions of C=C(F)C1(C)[BH2-][OH+]1
  C=C(F)C(C)BO   barrier 76 ± 2 kJ/mol   reaction energy -221 ± 2 kJ/mol
  CC1=C(F)C[BH2-][OH+]1   barrier 253 ± 2 kJ/mol   reaction energy -41 ± 2 kJ/mol  ([1,3] shift of a group)

Reactions of CC(=O)/C(CN)=N/CO
  C=N/C(=C/N)C(C)=O.O   barrier 250 ± 3 kJ/mol   reaction energy 16 ± 3 kJ/mol  (loss of water)
  C=N.CC(=O)/C=N/CO   barrier 317 ± 3 kJ/mol   reaction energy 111 ± 3 kJ/mol
  C=C(O)/C(CN)=N/CO   barrier 321 ± 3 kJ/mol   reaction energy 40 ± 3 kJ/mol  ([1,3] hydrogen shift)
  C=N.CC(=O)/C=N\CO   barrier 348 ± 9 kJ/mol   reaction energy 129 ± 3 kJ/mol

Reactions of C=C(SC)C1(C)CC1
  CSC1=C(C)CCC1   barrier 231 ± 9 kJ/mol   reaction energy -103 ± 2 kJ/mol  ([1,3] shift of a group)
  C=C/C(C)=C(\C)SC   barrier 271 ± 9 kJ/mol   reaction energy -32 ± 2 kJ/mol
  C#CC1(C)CC1.CS   barrier 355 ± 2 kJ/mol   reaction energy 158 ± 2 kJ/mol  (loss of methanethiol)

Reactions of CCOC1(O)C=NC=N1
  CCOC1N=CN=C1O   barrier 132 ± 3 kJ/mol   reaction energy -27 ± 3 kJ/mol  ([1,5] shift of a group)
  CCOC1=NC=NC1O   barrier 134 ± 3 kJ/mol   reaction energy -29 ± 3 kJ/mol  ([1,5] shift of a group)
  CC=O.OC1=NCN=C1   barrier 159 ± 3 kJ/mol   reaction energy -10 ± 3 kJ/mol  (loss of acetaldehyde)
  CCO.O=C1C=NC=N1   barrier 187 ± 3 kJ/mol   reaction energy 57 ± 3 kJ/mol  (loss of ethanol)
  CCOC(=O)/C=N\C=N   barrier 192 ± 3 kJ/mol   reaction energy -22 ± 3 kJ/mol

Reactions of Br[C@]12C[C@H]1O2
  C=CC(=O)Br   barrier 62 ± 2 kJ/mol   reaction energy -293 ± 1 kJ/mol
  C=C(Br)C=O   barrier 81 ± 2 kJ/mol   reaction energy -249 ± 1 kJ/mol

Reactions of C=C(S)/C(Cl)=C\N
  C/C(S)=C(/Cl)C=N   barrier 106 ± 2 kJ/mol   reaction energy -21 ± 2 kJ/mol  ([1,5] hydrogen shift)
  CC(=S)/C(Cl)=C\N   barrier 192 ± 2 kJ/mol   reaction energy -60 ± 2 kJ/mol  ([1,3] hydrogen shift)
  NC1CC(S)=C1Cl   barrier 196 ± 2 kJ/mol   reaction energy 24 ± 2 kJ/mol  (ring closure (ring of 4))
  NC/C(Cl)=C1/CS1   barrier 211 ± 9 kJ/mol   reaction energy 40 ± 2 kJ/mol

Reactions of C=C(F)N=S.CSC#CCF
  CSC1=C(CF)CC(F)=NS1   barrier 30 ± 9 kJ/mol   reaction energy -346 ± 9 kJ/mol  ([4+2] cycloaddition)
  FCC#CSCC/C(F)=N\S   barrier 147 ± 9 kJ/mol   reaction energy -175 ± 9 kJ/mol  (addition)
  C=C=C=[S+]C.FC/C(F)=N/[S-]   barrier 188 ± 9 kJ/mol   reaction energy 53 ± 9 kJ/mol  (halogen transfer)

Reactions of CNCC(N=O)N=O
  C=NC.O=N/C=N/O   barrier 80 ± 2 kJ/mol   reaction energy 17 ± 2 kJ/mol
  CNC/C(N=O)=N\O   barrier 253 ± 2 kJ/mol   reaction energy -78 ± 2 kJ/mol  ([1,3] hydrogen shift)

Reactions of C[C@H](P)[C@@H](Cl)C(C)(C)O
  C/C(P)=C\C(C)(C)O.Cl   barrier 209 ± 3 kJ/mol   reaction energy 77 ± 3 kJ/mol  (loss of hydrogen chloride)
  CC(=O)[C@@H](C)[C@H](C)P.Cl   barrier 239 ± 3 kJ/mol   reaction energy 24 ± 3 kJ/mol  (loss of hydrogen chloride)
  C[C@@H](Cl)[C@H](P)C(C)(C)O   barrier 250 ± 3 kJ/mol   reaction energy 10 ± 3 kJ/mol
  CC(C)=C(Cl)C(C)P.O   barrier 291 ± 3 kJ/mol   reaction energy 55 ± 3 kJ/mol  (loss of water)
  C=C(C)[C@H](Cl)[C@H](C)P.O   barrier 294 ± 3 kJ/mol   reaction energy 59 ± 3 kJ/mol  (loss of water)
  CC(C)(O)CCl.CC=P   barrier 362 ± 3 kJ/mol   reaction energy 83 ± 3 kJ/mol
  CCC(Cl)C(C)(C)OP   barrier 363 ± 3 kJ/mol   reaction energy -21 ± 3 kJ/mol
  C.CC(=O)[C@H](Cl)[C@H](C)P   barrier 381 ± 3 kJ/mol   reaction energy 38 ± 3 kJ/mol  (loss of methane)
  CC(C)=O.CC(P)CCl   barrier 387 ± 3 kJ/mol   reaction energy 37 ± 3 kJ/mol  (loss of acetone)